Lowest calculated barriers found (electronic energies, gas phase; products apart; from a machine-learned potential)

# CC(=O)ON(CN)C(=O)O
  CC(=O)ONCN.O=C=O   barrier 39 ± 1 kcal/mol, ΔE = -4 ± 1 kcal/mol
  CC(=O)O.N/C=N\C(=O)O   barrier 53 ± 1 kcal/mol, ΔE = -37 ± 1 kcal/mol
  CC(=O)OC(=O)N(O)CN   barrier 54 ± 1 kcal/mol, ΔE = +9 ± 1 kcal/mol
  C=C=O.NC[N+]([O-])=C(O)O   barrier 57 ± 1 kcal/mol, ΔE = +56 ± 1 kcal/mol

* * *

# O=C(O)N([SiH3])C1CO1
  O=C=NC1CO1.O[SiH3]   barrier 34 ± 1 kcal/mol, ΔE = +14 ± 1 kcal/mol
  O=C(O)/N=C\CO[SiH3]   barrier 34 ± 1 kcal/mol, ΔE = -14 ± 1 kcal/mol
  O=CCO/C(O)=N/[SiH3]   barrier 39 ± 1 kcal/mol, ΔE = +2 ± 1 kcal/mol
  O=C=O.[SiH3]NC1CO1   barrier 48 ± 1 kcal/mol, ΔE = +1 ± 1 kcal/mol
  O=CCN([SiH3])C(=O)O   barrier 53 ± 1 kcal/mol, ΔE = -21 ± 1 kcal/mol
  CC(=O)N([SiH3])C(=O)O   barrier 63 ± 2 kcal/mol, ΔE = -38 ± 1 kcal/mol

* * *

# O=C(O)NC1CCC1
  NC1CCC1.O=C=O   barrier 44 ± 1 kcal/mol, ΔE = +5 ± 1 kcal/mol
  OC(O)=NC1CCC1   barrier 52 ± 1 kcal/mol, ΔE = +20 ± 1 kcal/mol
  O.O=C=NC1CCC1   barrier 58 ± 1 kcal/mol, ΔE = +23 ± 1 kcal/mol
  C1=CCC1.N=C(O)O   barrier 69 ± 1 kcal/mol, ΔE = +44 ± 1 kcal/mol
  CCC/C=N/C(=O)O   barrier 86 ± 1 kcal/mol, ΔE = +1 ± 1 kcal/mol
  C1=CCC1.NC(=O)O   barrier 87 ± 1 kcal/mol, ΔE = +25 ± 1 kcal/mol